Isomers, calculated energies in kcal/mol (gas phase, electronic energies; best shapes found; from a machine-learned potential, ±0.6 kcal/mol)

CC[Si](C)(O)C(C)C  0.0
CC[SiH](O)CC(C)C  9.6
CCC[SiH](O)C(C)C  11.1
CC[SiH](CO)C(C)C  52.6